Lowest calculated barriers found (electronic energies, gas phase; relative to the pair in contact; products in contact)

# Cc1ccccc1.[OH-]
- Cc1[c-]cccc1.O: Ea = 39 ± 1 kJ/mol; ΔE = 35 ± 1 kJ/mol  (hydrogen transfer between molecules)
- Cc1c[c-]ccc1.O: Ea = 43 ± 1 kJ/mol; ΔE = 39 ± 2 kJ/mol  (hydrogen transfer between molecules)
- Cc1cc[c-]cc1.O: Ea = 44 ± 2 kJ/mol; ΔE = 40 ± 2 kJ/mol  (hydrogen transfer between molecules)

# NCc1ccccc1.O=[N+]=O
- NC[C@]12C=C[C@H](C=C1)O[N+]2=O: Ea = 47 ± 3 kJ/mol; ΔE = -11 ± 3 kJ/mol  ([4+2] cycloaddition)